Isomers, calculated energies in kcal/mol (gas phase, electronic energies; best shapes found; ±0.6 kcal/mol)

C/N=C(/C)C#N  0.0
CN=C=C=NC  52.4
C=N[C]/C=N\C  53.8

---

C=C1SC[C@@]2(P)OC[C@@H]1O2  0.0
C=C1SC=C(P)OC1CO  6.8
C=C1S[C@H]2OC[C@@H]1O[C@@H]2P  7.4
C=C1C=COC(O)(P)CS1  7.6
C=C1SCC(=P)OC1CO  9.1
C=C(SC)C1COC(=P)O1  10.0
C=C1SC=C(P)OCC1O  12.7
C=C1SCC(=P)OCC1O  13.8

---

COCC1(C)CCOC1  0.0
C=CC(C)(CO)COC  9.0
COC[C@@]1(CO)C[C@H]1C  13.5
COC[C@@]1(C)CO[C@H]1C  14.3

---

CC1=CC(C)CC1=N  0.0
CC1=C(N)CCC=C1  3.5
C=C1NC(C)C=C1C  7.5
C[C@@]12C=CC[C@]1(N)C2  19.6
C=C/C=C(/C)C(=C)N  23.6
C=C(N)C(=C)/C=C/C  23.9
C=C=C/C(C)=C(\C)N  34.6